Loss of acetaldehyde, calculated (electronic energies, gas phase; products apart; closed-shell steps only; machine-learned potential, ±3 kJ/mol)

(reaction energy; kJ/mol)
CC(S)ON=C=C=NS | CC=O.N#C/C(S)=N/S | -263
C=CO[C@@H](CCl)[C@H](C)CC | CC=O.CCC(C)/C=C/Cl | 27
C=C(NC)C(C)(C)OCC | CC=O.CNC(C)=C(C)C | 47
CSC(=C=C(O)P)C(C)=O | CC=O.CSC#CC(O)=P | 109
C#C/C(CCl)=C(\C)C(C)O | C#C/C(=C\C)CCl.CC=O | 60
C=C=C(C)C(=C)C(C)O | C=C=C(C)C=C.CC=O | 63